Isomers by computed energy, kcal/mol (electronic energies, gas phase; best shapes found; from a machine-learned potential, ±0.7 kcal/mol)

C=C/C(F)=C\C(C)=O < CC1=C[C@]2(F)O[C@@H]2C1 < C[C@@]12C=C(F)[C@@H](C1)O2
0.0, 9.6, 36.7

C[SiH](C)C1NCOCO1 < C[Si]1(C)CN1COCO < C[SiH](C)/C=N/COCO
0.0, 1.5, 1.8

CC(CN)CC(=O)F < C[C@@H]1CN[C@](O)(F)C1 < CC(/C=C(/O)F)CN
0.0, 1.3, 25.4

C/C=C(\[SiH3])C#CC(=O)O < C/C(O)=C(/[SiH3])C#CC=O < CC(O)C1=C(C=C=O)[SiH2]1 ≈ C[C@@H]1OC(=C=C=O)[C@@H]1[SiH3] < CC(O)C([SiH3])=C=C=C=O < C[C@@H]1OC(=O)C#C[C@@H]1[SiH3] < CC(O)C(=[SiH2])C#CC=O
0.0, 11.5, 16.1, 16.1, 20.9, 34.5, 36.6

CC1=[NH+]CC(C)[SiH2]O1 < C=C(C)/[NH+]=C(/C)O[SiH3] < CC1O[SiH2]C2(C)C[NH+]12 < C/C(=[O+]/[SiH3])C1(C)CN1 < CC(=O)[NH+]1CC1(C)[SiH3]
0.0, 27.0, 31.4, 58.6, 67.1

Brc1ccc(C2(Br)CC2)o1 < C=C=C=C(Br)CCC(=O)Br < C=C=C(C(=O)Br)C1(Br)CC1 < O=C(Br)CC#CC1(Br)CC1 < O/C(Br)=C/C#CC1(Br)CC1 < O=C(Br)CC1=C(Br)C12CC2 < BrC1C=C=C(C2(Br)CC2)O1
0.0, 17.6, 18.1, 20.7, 35.0, 47.1, 67.0

C=CC1=C(Cl)C(=S)C1=C < C#C/C(C=C)=C(/Cl)C=S < C=C1CC=C1C(Cl)=C=S < C#C/C(=C\C)C(Cl)=C=S < C=C=C(C=C)C(Cl)=C=S
0.0, 13.1, 15.2, 19.7, 23.4